Isomers by computed energy, kcal/mol (gas phase, no zero-point energy; best shapes found; machine-learned potential, ±0.6 kcal/mol)

| isomer | energy |
|---|---|
| O=C1OCCC1OCP | 0 |
| O[C@@]12OCC[C@@H]1OCP2 | 1 |
| O=C1OCCCOCP1 | 4 |
| O=C1PCOC1CCO | 5 |
| OCCC1OCP=C1O | 10 |
| C=P[C@]1(O)OCC[C@@H]1O | 11 |

| isomer | energy |
|---|---|
| C[C@@]1(N)CCC[C@H]1S | 0 |
| CCCC(C)(N)C=S | 11 |
| CCCC(C)([NH3+])[C-]=S | 71 |
| CC[CH-]C(C)([NH3+])C=S | 72 |

| isomer | energy |
|---|---|
| BC(=O)CC=C=O | 0 |
| B[C@@]12C[C@@H]1C(=O)O2 | 0 |
| B=C1OC(=O)C1C | 16 |

| isomer | energy |
|---|---|
| C#C/C(C=C)=C(\F)C=S | 0 |
| C#CC1=C(F)C(=S)C1C | 1 |
| C#C/C(=C/C)C(F)=C=S | 13 |

| isomer | energy |
|---|---|
| C[C@@H]1C[C@H](O)CN1C | 0 |
| C[C@@H]1C[C@@H](O)CN1C | 2 |
| CC(C)N(C)CC=O | 12 |
| CC(CC=O)N(C)C | 12 |
| CC(/C=C\O)N(C)C | 20 |
| CN(C)[C@H]1C[C@H](O)C1 | 24 |

| isomer | energy |
|---|---|
| O=C=C(F)C1=COCO1 | 0 |
| O=C1C(F)=C2OCOC12 | 4 |
| O=C1[C@@]2(F)[C@@H]3OCO[C@@]132 | 21 |
| C=[O+][CH-]C(=O)C(F)=C=O | 32 |

| isomer | energy |
|---|---|
| O=C(S)C1C=NC2(CC2)S1 | 0 |
| O=C(S)/C=C/NC1CC1=S | 25 |
| N[C@@H]1[C@H](C(=O)S)SC12C=C2 | 38 |
| N=CC(SC1=CC1)C(=O)S | 44 |
| N=CC(SC1=CC1)C(O)=S | 46 |
| N=C/C=C(\S)OC1CC1=S | 51 |

| isomer | energy |
|---|---|
| CN1CSC(NCO)=N1 | 0 |
| C=N/N=C(/CS)NCO | 7 |
| C/N=N/C(CS)=N\CO | 23 |
| C/N=N/C1(NCO)CS1 | 23 |

| isomer | energy |
|---|---|
| CC1=C(C)C(=S)C[SiH2]1 | 0 |
| C=C1[SiH2]CC(S)=C1C | 5 |
| CC1=C(C)C(S)=C[SiH2]1 | 7 |
| C=C([SiH2]C)C(C)=C=S | 24 |
| CC1=C2CC1(S)C[SiH2]2 | 68 |

| isomer | energy |
|---|---|
| N=C1CC(C=O)=N1 | 0 |
| NC1=NC(=C=O)C1 | 1 |
| N=C1CC(=C=O)N1 | 4 |
| C=C(N)N=C=C=O | 16 |
| NC1=CC2C(=O)N12 | 23 |